[1,2] shift of a group: 6 computed examples (electronic energies, gas phase; closed-shell steps only)

(reaction energy, barrier; eV)
- ClC#CC1CCCO1 → Cl[C]C1=CCCCO1: 1.02 ± 0.02, 3.26 ± 0.02
- CC1SCNS1 → C[CH-][S+]1NCS1: 1.89 ± 0.02, 2.61 ± 0.02
- O=C1CC1S → O=C1C[CH-][SH+]1: 1.53 ± 0.02, 1.84 ± 0.02
- C=C(C)SN1CCC1(F)N=O → C=C(C)SN1CCC(F)=[N+]1[O-]: 0.08 ± 0.03, 1.55 ± 0.09
- CC#CP(C)N(OC)C(C)=O → CC#CP(C)(=NC(C)=O)OC: -2.45 ± 0.03, 2.33 ± 0.09
- CCC(N)(CC)N=O → CC/C(N)=[N+](\[O-])CC: -0.14 ± 0.02, 2.08 ± 0.03